Isomers, calculated energies in kcal/mol (gas phase, electronic energies; best shapes found)

CC1(CC#N)SOC1=O < CC12CC([O-])=N[S+]1C2=O < CC12CC(=NS1)OC2=O < CC12C=C(NS1)OC2=O
0.0, 32.7 ± 0.7, 50.6 ± 0.7, 72.6 ± 2.1

---

C=NC(=O)CCC(=O)O < CN1OC(=O)CCC1=O < CN1OC(O)=CCC1=O < CN1OC(=O)CC=C1O < CN(O)C(=O)CC=C=O < CN1O[C@@]2(O)C[C@H]2C1=O
0.0, 26.6 ± 0.6, 48.1 ± 0.6, 48.5 ± 0.6, 55.6 ± 0.6, 59.7 ± 0.6